Computed barriers and reaction energies (gas phase, electronic energies; products apart)

C[C:1](C)([OH:2])[O:3]C(O)=[NH:4] → C[C:1](C)=[O:2].OC(=[O:3])[NH2:4] (loss of acetone): broken C1–O3, O2–H5; formed N4–H5; barrier 27.2 ± 0.6 kcal/mol   ΔE = -10.2 ± 0.6 kcal/mol

CC(C)(O)OC(=[NH:1])[OH:2] → CC(C)(O)OC([NH2:1])=[O:2] ([1,3] hydrogen shift): broken O2–H3; formed N1–H3; barrier 35.5 ± 0.6 kcal/mol   ΔE = -20.5 ± 0.6 kcal/mol

C[C:1](O)([CH3:2])[O:3]C(O)=[NH:4] → C[C:1](O)=[CH2:2].OC(=[O:3])[NH2:4] (fragmentation): broken C1–O3, C2–H5; formed N4–H5; barrier 42.5 ± 0.6 kcal/mol   ΔE = 0.8 ± 0.6 kcal/mol

C[C:1](C)([OH:2])[O:3]C(=N)O → C[C:1](C)=[O:2].N=C(O)[OH:3] (loss of acetone): broken C1–O3, O2–H4; formed O3–H4; barrier 43.0 ± 0.6 kcal/mol   ΔE = 8.4 ± 0.6 kcal/mol

CC(C)(O)[O:1][C:2](=N)[OH:3] → CC(C)(O)[OH:1].N=[C:2]=[O:3] (loss of isocyanic acid): broken O1–C2, O3–H4; formed O1–H4; barrier 45.8 ± 0.6 kcal/mol   ΔE = 2.6 ± 0.6 kcal/mol

* * *

C=C/C(C=[O:1])=C/[CH3:2] → C=CC(=C[OH:1])C=[CH2:2] ([1,5] hydrogen shift): broken C2–H3; formed O1–H3; barrier 31.1 ± 0.3 kcal/mol   ΔE = 5.8 ± 0.3 kcal/mol

C/[CH:2]=C(\C=O)C=[CH2:1] → C[CH:2]1C(C=O)=C[CH2:1]1 (ring closure (ring of 4)): formed C1–C2; barrier 39.9 ± 0.3 kcal/mol   ΔE = 7.0 ± 0.3 kcal/mol

* * *

C=C[C:1]1(F)[O:2][C@H:3]2[S:4][C@@H:5]2[O:6]1 → C=C[C:1](F)=[O:6].[O:2]=[CH:3][CH:5]=[S:4] (fragmentation): broken C1–O2, C3–S4, C5–O6; barrier 0.9 ± 0.6 kcal/mol   ΔE = -74.5 ± 0.6 kcal/mol